Isomers by computed energy, eV (gas phase, no zero-point energy; best shapes found; ±0.03 eV)

NC(=O)COP(=O)(O)O < N=C(O)COP(=O)(O)O < NC1(O)COP(=O)(O)O1 < N/C(O)=C/OP(=O)(O)O
0.00, 0.58, 0.66, 1.05

CC/C(C(F)=C=C=O)=C(/C)Cl < CCC(=C=O)C(F)=C=C(C)Cl < CC#CC(F)=C=C(Cl)OCC < CCOC#CC(F)=C=C(C)Cl
0.00, 0.29, 1.80, 2.06